Calculated reactions, lowest barriers found (gas phase, electronic energies; relative to separate molecules; products apart, ions in contact; closed-shell steps only; machine-learned potential)

Reactions of C[C@@H](O)O[C@](C)(O)[C@H](C)S

| product | barrier (kcal/mol) | reaction energy (kcal/mol) | kind |
|---|---|---|---|
| CC(S)C(C)(O)O.CC=O | 47 ± 1 | 12 ± 1 | loss of acetaldehyde |
| C=C(O[C@@H](C)O)[C@H](C)S.O | 67 ± 1 | 22 ± 1 | loss of water |
| C=C[C@@](C)(O)O[C@@H](C)O.S | 76 ± 1 | 26 ± 1 | loss of hydrogen sulfide |

---

Reactions of CC(O)(O)C=N.CC/C(F)=C/S

| product | barrier (kcal/mol) | reaction energy (kcal/mol) | kind |
|---|---|---|---|
| C/C=C(/F)[C@H](S)[C@@H](N)C(C)(O)O | 40 ± 1 | -19 ± 1 | addition |
| CCC(F)(CS)CC(O)(O)C=N | 95 ± 1 | -22 ± 1 | addition |

---

Reactions of CC1NCC(F)=CO1

| product | barrier (kcal/mol) | reaction energy (kcal/mol) | kind |
|---|---|---|---|
| C=C(F)C=O.CC=N | 38 ± 1 | 21 ± 1 | retro-[4+2] cycloaddition |
| C/C=N/C/C(F)=C\O | 45 ± 1 | 8 ± 1 |  |
| C/C=N/CC(F)C=O | 54 ± 1 | 1 ± 1 |  |
| C/C=N\CC(F)C=O | 56 ± 1 | 5 ± 1 |  |
| C=CO/C=C(/F)CN | 79 ± 1 | 22 ± 1 |  |

---

Reactions of C=C1OC1[SiH3].S=C1COC1=S

| product | barrier (kcal/mol) | reaction energy (kcal/mol) | kind |
|---|---|---|---|
| [SiH3][C@H]1O[C@@]12CSC1=C(OC1)S2 | 17 ± 1 | -27 ± 1 | [4+2] cycloaddition |
| C=C1OC1[SiH2]SC1=C(S)CO1 | 21 ± 1 | -29 ± 1 | addition |
| [SiH3][C@H]1[O+]=C1C[C@]1([S-])OCC1=S | 22 ± 1 | 22 ± 1 | addition |
| C=C1OC1[SiH2]SC1=C(S)OC1 | 23 ± 1 | -29 ± 1 | addition |
| C=C1OC1([SiH3])[SH+]C1=C([S-])OC1 | 45 ± 2 | 20 ± 1 | addition |

---

Reactions of C=C1CC2(NO2)N1O

| product | barrier (kcal/mol) | reaction energy (kcal/mol) | kind |
|---|---|---|---|
| C=C1CC(=O)NN1O | 34 ± 2 | -59 ± 1 |  |
| CC1=[N+]([O-])C2(C1)NO2 | 43 ± 1 | -4 ± 1 | [1,4] hydrogen shift |
| C=C1C=C(NO)N1O | 65 ± 1 | 7 ± 1 |  |

---

Reactions of CB1CNO1.CC[SiH2][SiH3]

| product | barrier (kcal/mol) | reaction energy (kcal/mol) | kind |
|---|---|---|---|
| CC[SiH2]OB(C)CN[SiH3] | 42 ± 2 | -107 ± 1 |  |

---

Reactions of OC1(Br)NSS1.ON1[C@H]2C[C@H]21

| product | barrier (kcal/mol) | reaction energy (kcal/mol) | kind |
|---|---|---|---|
| O=C1NSS1.O[NH+]1C2CC21.[Br-] | -8 ± 1 | -41 ± 1 | loss of bromide |

---

Reactions of CNC(=O)C(C)B(C)O

| product | barrier (kcal/mol) | reaction energy (kcal/mol) | kind |
|---|---|---|---|
| CN[C@]1(O)OB(C)[C@@H]1C | 45 ± 1 | 35 ± 1 |  |
| CN[C@]1(O)OB(C)[C@H]1C | 46 ± 1 | 34 ± 1 |  |
| C/N=C(/O)C(C)B(C)O | 50 ± 1 | 17 ± 1 | [1,3] hydrogen shift |
| C=CC(=O)NC.CBO | 57 ± 1 | 38 ± 1 |  |
| CN/C(O)=C(\C)B(C)O | 59 ± 1 | 16 ± 1 | [1,3] hydrogen shift |
| C.CC1B(O)N(C)C1=O | 65 ± 1 | 7 ± 1 | loss of methane |
| COC(=N)C(C)B(C)O | 78 ± 1 | 19 ± 1 | [1,3] shift of a group |
| CCB(C)O.CN=C=O | 87 ± 1 | 25 ± 1 |  |

---

Reactions of COC(C)(N)CCCl

| product | barrier (kcal/mol) | reaction energy (kcal/mol) | kind |
|---|---|---|---|
| CC(=N)CCCl.CO | 51 ± 1 | 12 ± 1 | loss of methanol |
| C=C(N)CCCl.CO | 55 ± 1 | 17 ± 1 | loss of methanol |
| C=CC(C)(N)OC.Cl | 59 ± 1 | 19 ± 1 | loss of hydrogen chloride |
| CO/C(C)=C/CCl.N | 68 ± 1 | 15 ± 1 | loss of ammonia |
| C=C(CCCl)OC.N | 78 ± 1 | 15 ± 1 | loss of ammonia |
| C.COC(=N)CCCl | 90 ± 2 | 5 ± 1 | loss of methane |

---

Reactions of C=NC1C=N1.O=C/C(Cl)=N\O

| product | barrier (kcal/mol) | reaction energy (kcal/mol) | kind |
|---|---|---|---|
| CN([C@H]1C=N1)[C@@](Cl)(C=O)N=O | 30 ± 1 | 1 ± 1 | addition |
| C=N[C@H]1N[C@H]1[C@](Cl)(C=O)N=O | 34 ± 1 | -17 ± 1 | addition |
| O/N=C(/Cl)C(O)C/N=C1C=N/1 | 40 ± 1 | -16 ± 1 | addition |

---

Reactions of C=N[C@H]1[C@H](C)O[C@]1(O)OCC

| product | barrier (kcal/mol) | reaction energy (kcal/mol) | kind |
|---|---|---|---|
| C=N[C@H](C(=O)OCC)[C@H](C)O | 36 ± 1 | -19 ± 1 |  |
| CCOC(=O)OC(C)/C=N/C | 48 ± 1 | -27 ± 1 |  |

---

Reactions of CC(O)(F)CF.CCC(C)=O

| product | barrier (kcal/mol) | reaction energy (kcal/mol) | kind |
|---|---|---|---|
| CC[C@](C)(O)O[C@](C)(F)CF | 40 ± 1 | -5 ± 1 | addition |